Isomers, calculated energies in kcal/mol (gas phase, electronic energies; best shapes found)

COc1ccoc1  0
COC=C=CC=O  25 ± 1
C#CC(C=O)OC  34 ± 1
COC1=C=COC1  48 ± 1

---

CC[SiH]1OC=C(O)C(=S)N1C  0
CC[SiH]1OCC(=O)C(=S)N1C  6 ± 1
CC[Si@H]1O[C@@H]2S[C@@H](C2=O)N1C  21 ± 1
CC[Si]1=[N+](C)C(S)=C([O-])CO1  44 ± 2

---

N=C(N)C(O)O  0
NC(N)(O)C=O  5 ± 1
NC1(N)OC1O  20 ± 1

---

CP(N)(CCl)=NCCO  0
CCP(Cl)N(N)CCO  8 ± 1
CP(Cl)CN(N)CCO  23 ± 1
CP(CCl)N(N)CCO  33 ± 1

---

CS/C=C(\O)C(C)=O  0
C=C(O)/C(O)=C/SC  12 ± 1
CSC1CC(O)=C1O  23 ± 1

---

CC[C@H]1C/C(=N/C)C[C@@H]1Cl  0
C=C1C[C@H](CCl)[C@H](C)CN1  1 ± 1
C=N[C@]1(C)CC[C@@H](CCl)C1  6 ± 1
C=NC(=C)CC(CC)CCl  20 ± 1
CCC(CCl)CC1=NCC1  21 ± 1

---

N#Cc1ccc(C/[O+]=C\CO)cc1  0
N#CC1=C[C@H]2C(=C[CH+]1)CO[C@H]2CO  8 ± 1
N#Cc1ccc(CO[C]C[OH2+])cc1  58 ± 1

---

C[C@H]1C(=O)C[C@H](O)[C@@H]1CS  0
C[C@@H]1[C@H]2CS[C@]1(O)C[C@@H]2O  0
CC1=C(O)C[C@H](O)[C@@H]1CS  9 ± 1
C/C(O)=C(/C)C(C=O)CS  19 ± 1
C/C(=C\CS)C(O)CC=O  25 ± 1
CC(=C=O)[C@@H](CS)[C@H](C)O  25 ± 1

---

NC(=O)C1=NCC=C1  0
C=C1CN=C1C(N)=O  31 ± 1
C=C=C1NCNC1=O  35 ± 1
C#C/C(=N\C)C(N)=O  40 ± 1
C=C=C(N=C)C(N)=O  41 ± 1
C#[N+]/C(C=C)=C(/N)[O-]  53 ± 1
C=C=C(N=C)C(=N)O  53 ± 1
C#C/C(N=C)=C(\[NH3+])[O-]  79 ± 1

---

CC1=C(C)[C@H]([C@@H](N)S)C1  0
C=C=C(C)CCC(N)S  10 ± 1
C=C=C(C)CCC([NH3+])[S-]  32 ± 1